Isomers by computed energy, kcal/mol (gas phase, electronic energies; best shapes found; ±0.6 kcal/mol)

N#CC1=NC(O)CC1 < N#CC(=N)CCC=O < CC/C(C#N)=N\C=O < N=C=C1CCC(O)=N1
0.0, 7.3, 7.8, 15.2

CC1=NC(C)(F)CCS1 < C=C1NC(C)(F)CCS1 < C=C1CCSC(C)(F)N1 < C=CC(C)(F)NC(C)=S < C=CC(C)(F)/N=C(/C)S
0.0, 7.9, 10.5, 19.1, 25.0

CC1=CCSC1O < C=CC(C)C(=O)S < C=CC(C)C(O)=S < C=C[C@@H]1S[C@@]1(C)O < C[C@@H]1[C@@H]2CS[C@]12O
0.0, 4.1, 6.0, 16.3, 29.0

CC(C)=N/N=C\CCF < C=C/N=N/CC(C)(C)F < C=C/N=N/C(C)(C)CF < C/C=N/N1C(F)C1(C)C < CC(C)(CF)N1CC=N1 < C=C=NNC(C)(C)CF < C/C=N/N1CC1(C)CF
0.0, 6.8, 9.7, 16.6, 19.7, 20.1, 20.3